Calculated relative energies of isomers, kcal/mol (gas phase, electronic energies; best shapes found; ±0.6 kcal/mol)

| isomer | energy |
|---|---|
| Cc1c[nH]cc(C)c1=O | 0.0 |
| C=C1CC(=N)C(C)C1=O | 22.2 |
| C=C1C(=O)[C@@H](C)[C@H]2N[C@@H]12 | 38.9 |
| C=C[C@H]1N[C@H]1C(C)=C=O | 64.9 |
| C=C(/C(O)=C/C)C1C=N1 | 74.8 |
| C=C=C(O)[C@@H](C)[C@@H]1C=N1 | 92.2 |

| isomer | energy |
|---|---|
| CC/C=C/C(=P)CN(C)CC | 0.0 |
| CCCC1=C(CN(C)CC)P1 | 12.1 |
| CCC=C=C(P)CN(C)CC | 12.8 |